Lowest calculated barriers found (gas phase, no zero-point energy; relative to the pair in contact; products in contact; machine-learned potential, ±0.04 eV)

reaction, reaction energy, barrier (eV)
Fc1ccc(/C=C/CCl)cc1.[Br-]>>Fc1ccc(/C=C/CBr)cc1.[Cl-]  0.27  0.79
Fc1ccc(/C=C/CCl)cc1.[Br-]>>C=CC(Br)c1ccc(F)cc1.[Cl-]  0.32  1.18
ClC/C=C/c1ccncc1.[Br-]>>BrC/C=C/c1ccncc1.[Cl-]  0.28  0.74
ClC/C=C/c1ccncc1.[Br-]>>C=CC(Br)c1ccncc1.[Cl-]  0.32  1.20